Calculated reaction path (gas phase, no zero-point energy; from a machine-learned potential, ±0.5 kcal/mol)

CCC1=C(N)CC1C → C=C(N)/C(=C/C)CC (ring opening)

21
reactant, positions in Å
C -0.346 2.231 1.326
C -1.047 1.283 0.353
C -0.132 0.244 -0.189
C 0.352 -0.071 -1.404
N 0.270 0.476 -2.679
C 1.185 -1.228 -0.927
C 0.630 -0.881 0.494
C -0.207 -1.957 1.159
H -1.042 2.957 1.744
H 0.096 1.674 2.153
H 0.455 2.771 0.825
H -1.478 1.855 -0.472
H -1.884 0.800 0.866
H 0.296 -0.210 -3.415
H -0.504 1.110 -2.806
H 2.263 -1.113 -1.047
H 0.882 -2.213 -1.290
H 1.421 -0.543 1.169
H 0.404 -2.804 1.471
H -0.718 -1.570 2.041
H -0.968 -2.321 0.465

21
transition state, 35.1 kcal/mol above the reactant
C -0.817 2.272 0.694
C -1.218 0.893 0.167
C -0.038 0.010 -0.105
C 0.765 -0.064 -1.219
N 1.095 0.930 -2.138
C 1.374 -1.353 -1.194
C 0.480 -1.017 0.749
C -0.393 -1.896 1.597
H -1.693 2.879 0.922
H -0.216 2.179 1.599
H -0.218 2.812 -0.039
H -1.814 1.013 -0.741
H -1.861 0.403 0.901
H 1.088 0.642 -3.102
H 0.615 1.804 -2.003
H 2.391 -1.500 -1.559
H 0.733 -2.219 -1.254
H 1.503 -0.926 1.084
H 0.097 -2.847 1.797
H -0.593 -1.430 2.567
H -1.351 -2.098 1.117

21
product, -3.4 kcal/mol relative to the reactant
C -1.234 1.780 0.533
C -1.236 0.429 -0.182
C 0.097 -0.283 -0.113
C 0.959 -0.236 -1.319
N 1.124 1.034 -1.889
C 1.568 -1.326 -1.807
C 0.520 -0.926 0.984
C -0.246 -1.089 2.259
H -2.200 2.274 0.445
H -1.011 1.652 1.592
H -0.474 2.449 0.129
H -1.520 0.562 -1.226
H -2.005 -0.206 0.257
H 1.374 1.020 -2.864
H 0.368 1.674 -1.716
H 2.212 -1.267 -2.674
H 1.421 -2.286 -1.340
H 1.514 -1.358 0.961
H -0.260 -2.136 2.567
H 0.229 -0.529 3.067
H -1.275 -0.746 2.176

Changing bonds at start, saddle and product (Å; atoms numbered as listed): C6–C7 1.56, 2.16, 3.01


OC1=CCNN=C1 → OC1=C[CH-][NH+]=NC1 (hydrogen shift)

13
reactant, positions in Å
O 1.684 1.617 0.870
C 0.786 0.691 0.435
C 0.579 0.306 -0.828
C -0.429 -0.791 -1.032
N -1.498 -0.592 -0.066
N -1.141 -0.494 1.256
C -0.031 0.115 1.495
H 2.184 1.940 0.118
H 1.144 0.702 -1.661
H -0.869 -0.742 -2.025
H 0.043 -1.780 -0.918
H -2.242 -1.266 -0.143
H 0.241 0.265 2.530

13
transition state, 45.8 kcal/mol above the reactant
O 1.587 1.606 0.882
C 0.858 0.608 0.323
C 0.561 0.345 -0.959
C -0.388 -0.791 -0.975
N -1.487 -0.561 -0.147
N -1.231 -0.319 1.103
C 0.150 -0.320 1.239
H 1.924 2.171 0.184
H 0.831 0.915 -1.834
H -0.645 -1.261 -1.917
H 0.270 -1.343 0.245
H -2.445 -0.759 -0.386
H 0.468 -0.320 2.275

13
product, 14.9 kcal/mol relative to the reactant
O 1.704 1.449 0.769
C 0.834 0.527 0.289
C 0.514 0.314 -1.007
C -0.612 -0.526 -1.253
N -1.451 -0.712 -0.230
N -1.241 -0.410 1.038
C 0.190 -0.370 1.299
H 1.916 2.075 0.071
H 1.004 0.814 -1.830
H -0.957 -0.824 -2.227
H 0.615 -1.386 1.232
H -2.401 -0.987 -0.427
H 0.336 0.009 2.305

Changing bonds at start, saddle and product (Å; atoms numbered as listed): C4–H11 1.10, 1.49, 2.90; C7–H11 3.07, 1.43, 1.10